[1,4] hydrogen shift: 6 computed examples (gas phase, no zero-point energy; closed-shell steps only)

(barrier, reaction energy; kJ/mol)
C/C=C1\C=C(O)CN1C → C=[N+]1CC(O)=C[C-]1CC: 214 ± 3, +125 ± 3
OC#CNCF → O/C=[C-]/[NH+]=C\F: 234 ± 2, +107 ± 2
C=C=CN(P)N=C → C=C[CH-][N+](=P)N=C: 97 ± 2, -18 ± 2
CC(O)N(C)C=C=O → C/C(O)=[N+](C)\C=C\[O-]: 124 ± 2, +42 ± 2
CCC1=NN(C)CN(N)O1 → CCC1[N-]N(C)C[N+](=N)O1: 225 ± 3, +197 ± 9
CC#CN(CN)C(C)C → C/C=[C-]/[N+](CN)=C(C)C: 256 ± 3, +106 ± 3